Calculated relative energies of isomers, kJ/mol (gas phase, no zero-point energy; best shapes found)

isomer,energy
C=C1[SiH2]OC=C1CO,0
C=C1[SiH2]OC/C1=C\O,15 ± 2
C=C([SiH3])/C(C=O)=C/O,107 ± 2
CC(=[SiH2])/C(C=O)=C/O,178 ± 2
C=C([SiH3])C1=COC1O,221 ± 2
C=C([SiH2-])/C(C=[OH+])=C\O,363 ± 9

isomer,energy
C#CC(=C)C/N=C(/C)F,0
C#CC(=C)C/N=C(\C)F,11 ± 3
C=C=C=CC(C)(F)N=C,64 ± 3
C[C@]1(F)[C@@H]2C#CCCN21,170 ± 3

isomer,energy
C[C@H](F)[C@H](C)C#N,0
C[C@H]1N=C[C@]1(C)F,120 ± 2
C[C@H](F)[C@@]1(C)C=N1,176 ± 2

isomer,energy
C#CNC(=C=C=O)NC,0
C#COC#CC(=N)NC,172 ± 3
C#COC#C/C(N)=N\C,177 ± 3
CNC(=N)C1=C=[O+][C-]=C1,228 ± 9
C#COC=C=C([NH-])[NH+]=C,284 ± 3

isomer,energy
C=C1CN=C(C)NC1,0
C=C1CN(C(C)=N)C1,97 ± 2
CC1=NC2(C)CN1C2,142 ± 2
C#CCN(C)C(C)=N,143 ± 2

isomer,energy
CC(=O)/C(C)=C\CC(O)F,0
CC1=C(C)O[C@H]([C@H](O)F)C1,1 ± 3
C=C=C(C)C[C@H](O)[C@H](O)F,125 ± 3